Calculated relative energies of isomers, kcal/mol (electronic energies, gas phase; best shapes found; ±0.6 kcal/mol)

| isomer | energy |
|---|---|
| C/C(CSN)=N/N=C=O | 0.0 |
| C=C(CSN)NN=C=O | 13.6 |
| CC#[N+]/N=C(/[O-])CSN | 28.0 |
| CC(=C\SN)/N=N\C=O | 30.3 |

---

| isomer | energy |
|---|---|
| CC(=N)/C=C/F | 0.0 |
| C=C(N)/C=C/F | 3.6 |
| N=C1CC(F)C1 | 5.6 |
| NC1=CC(F)C1 | 7.6 |
| N=C1CC1CF | 24.2 |

---

| isomer | energy |
|---|---|
| C/N=C\C=C(\Cl)SC | 0.0 |
| C=N/C=C/C(Cl)SC | 0.5 |
| C=N[C@@H]1C[C@]1(Cl)SC | 9.7 |

---

| isomer | energy |
|---|---|
| CC1=NCNC(Cl)N1C | 0.0 |
| CN1C=NCNC1(C)Cl | 0.5 |
| C/C=N/CN/C(Cl)=N/C | 13.1 |